Calculated barriers for different R in [R]CC(=O)NCC(C)C ([1,3] hydrogen shift) (gas phase, no zero-point energy; lowest routes found; machine-learned potential, ±0.8 kcal/mol)

R = trifluoromethoxy: CC(C)CNC(=O)COC(F)(F)F → CC(C)C/N=C(/O)COC(F)(F)F

| R | barrier relative to R = H (kcal/mol) | reaction energy (kcal/mol) |
|---|---|---|
| dihydroxyboryl | 3 | 16 |
| trifluoromethoxy | 7 | 18 |
| H | 0 | 13 |
| methoxycarbonyl | 4 | 17 |
| cyclopropyl | 0 | 14 |
(R = H: 46 kcal/mol)